Reactions found by calculation (gas phase, electronic energies; products apart)

C=CCOC[N:1]([OH:2])[SH:3]>>C=CCOC[N:1]=[S:3].[OH2:2]
broken N1–O2, S3–H4; formed O2–H4
activation energy 1.80 ± 0.02 eV, energy change -0.38 ± 0.09 eV

ON(S)[CH2:4][O:3][CH2:2]C=[CH2:1]>>C([CH3:1])=[CH2:2].ON(S)[CH:4]=[O:3]
broken C2–O3, C4–H5; formed C1–H5
activation energy 1.98 ± 0.03 eV, energy change -0.24 ± 0.03 eV

C=CCO[CH2:1][N:2](S)[OH:3]>>C=CCO/[CH:1]=[N:2]/S.[OH2:3]
broken C1–H4, N2–O3; formed O3–H4
activation energy 2.42 ± 0.09 eV, energy change -1.53 ± 0.03 eV

C=CCOC[N:1]([OH:2])[SH:3]>>C=CCOC[N:1]=[O:2].[SH2:3]
broken N1–S3, O2–H4; formed S3–H4
activation energy 2.47 ± 0.09 eV, energy change 0.59 ± 0.02 eV

SN(COC[CH:2]=[CH2:1])[OH:3]>>SN1COC[CH2:2][CH2:1][O:3]1
broken O3–H4; formed C1–O3, C2–H4
activation energy 2.70 ± 0.02 eV, energy change -0.61 ± 0.02 eV

C=[CH:1][CH2:2][O:3]CN(O)S>>C=[C:1]=[CH2:2].ON(S)C[OH:3]
broken C1–H4, C2–O3; formed O3–H4
activation energy 3.52 ± 0.03 eV, energy change 0.91 ± 0.02 eV